Isomers, calculated energies in kcal/mol (electronic energies, gas phase; best shapes found)

O=P(O)(O)OP(=O)(O)OCS  0.0
O=P([O-])(OCS)O[P+](O)(O)O  10.6 ± 0.8
O=P(O)(O)OCOP(=O)(O)S  17.3 ± 0.8
O=P1(O)OC(S)P(O)(O)(O)O1  31.0 ± 0.8

CCC(C(=O)F)C1CC1  0.0
CCC(=O)C(F)C1CC1  14.0 ± 0.6
CCC(F)(C=O)C1CC1  17.1 ± 0.6
C/C=C(/C(O)F)C1CC1  20.8 ± 0.6
C/C=C(\C(O)F)C1CC1  21.2 ± 0.6
CC[C@]1(C2CC2)O[C@@H]1F  32.0 ± 0.6

CCC(S)/C(=C\N=N)NC  0.0
CCC(S)C(=C=NN)NC  18.1 ± 0.7
CC[C@H]([S-])[C@H](C#[N+]N)NC  61.5 ± 2.1

C[C@@]1(Br)CCC[C@]1(C)N  0.0
C[C@H]1[C@@H](N)CC[C@@]1(C)Br  3.4 ± 0.6
CC(=N)CCCC(C)Br  9.2 ± 0.6

CC(C)C(N)C(=O)O  0.0
CC(CN)CC(=O)O  0.8 ± 0.6
C[C@H]1CC(O)(O)[C@@H]1N  24.3 ± 0.6

CC1CCNC1=S  0.0
CC1CCN=C1S  11.3 ± 0.5
CC1=C(S)NCC1  19.1 ± 0.5
C=NC(=S)C(C)C  28.1 ± 0.5
CC(C=S)CC=N  30.4 ± 0.5

C=CC(CC)(NC#N)C(=C)F  0.0
C=CC(CC)(N=C=N)C(=C)F  2.5 ± 0.8
C=C[C@]1(CC)N(C#N)[C@]1(C)F  4.9 ± 0.8
C=C(F)[C@]1(CC)[C@@H](C)N1C#N  6.6 ± 0.8

C[C@]1(C=S)CSN[C@]1(O)Cl  0.0
CC(C=S)(CSN)C(=O)Cl  0.8 ± 0.7
C[C@]12CSN[C@@]1(Cl)OSC2  3.9 ± 0.7

O=C(P)C=C=CCCl  0.0
O=C(P)C#CCCCl  3.4 ± 0.6
OC(=P)C=C=CCCl  5.2 ± 0.6
OC(=P)C#CCCCl  6.9 ± 0.6
OC1=[PH]=C1/C=C/CCl  11.9 ± 0.6
OC(P)=C=C=CCCl  18.9 ± 0.6

N=C1OC2=CCN=CC2(F)O1  0.0
N#COC1=CCN=CC1(O)F  18.3 ± 0.8
N#CO/C=C/C/N=C\C(=O)F  25.2 ± 0.8
C=NC/C=C(/OC#N)C(=O)F  26.4 ± 0.8